Easiest reactions found, calculated (gas phase, electronic energies; products apart; closed-shell steps only)

reactant: CC1C(=S)/C1=C\OC#N
product: CC1C(C=O)=C1SC#N
barrier: 30.8 ± 0.7 kcal/mol
reaction energy: -16.6 ± 0.6 kcal/mol

reactant: CC1C(=S)/C1=C\OC#N
product: CC1[C]SN=C2OC=C21
barrier: 49.7 ± 0.6 kcal/mol
reaction energy: 14.3 ± 0.7 kcal/mol

reactant: CC1C(=S)/C1=C\OC#N
product: CC1C2=C1[S+]=NC([O-])=C2
barrier: 53.9 ± 0.8 kcal/mol
reaction energy: -7.6 ± 0.6 kcal/mol

reactant: C=C(N)CCNN
product: C=C(C)N.C=NN
barrier: 43.9 ± 0.5 kcal/mol
reaction energy: 14.2 ± 0.5 kcal/mol

reactant: C=C(N)CCNN
product: CC1(N)CCN1N
barrier: 61.9 ± 0.5 kcal/mol
reaction energy: 2.8 ± 0.5 kcal/mol

reactant: C=C(N)CCNN
product: CC(=N)CCNN
barrier: 66.0 ± 0.5 kcal/mol
reaction energy: -1.6 ± 0.5 kcal/mol

reactant: C=C(N)CCNN
product: C=C(N)CC=N.N
barrier: 78.0 ± 0.5 kcal/mol
reaction energy: -12.3 ± 0.5 kcal/mol

reactant: C=C(N)CCNN
product: C=C([NH3+])[CH-]CNN
barrier: 80.5 ± 0.5 kcal/mol
reaction energy: 55.2 ± 0.5 kcal/mol

reactant: C=C(N)CCNN
product: C=C=N.CCNN
barrier: 111.3 ± 0.5 kcal/mol
reaction energy: 30.7 ± 0.5 kcal/mol

reactant: CC1=CC(C)C=C=N1
product: C#C/N=C(C)\C=C\C
barrier: 29.1 ± 0.6 kcal/mol
reaction energy: -7.0 ± 0.6 kcal/mol

reactant: CC1=CC(C)C=C=N1
product: C#CC.C/C=C\C#N
barrier: 35.3 ± 2.1 kcal/mol
reaction energy: -4.5 ± 0.6 kcal/mol

reactant: CC1=CC(C)C=C=N1
product: CC1=CC(C)=N[C]C1
barrier: 43.1 ± 0.6 kcal/mol
reaction energy: 10.6 ± 2.1 kcal/mol

reactant: CC1=CC(C)C=C=N1
product: CC1=C[C]N=C(C)C1
barrier: 47.0 ± 0.6 kcal/mol
reaction energy: 7.4 ± 0.6 kcal/mol

reactant: CC1=CC(C)C=C=N1
product: CC1=NC2=C[C@@H](C)[C@H]21
barrier: 54.0 ± 0.6 kcal/mol
reaction energy: 29.3 ± 0.6 kcal/mol

reactant: CC1=CC(C)C=C=N1
product: CC1=NC#CC(C)C1
barrier: 59.7 ± 0.6 kcal/mol
reaction energy: 22.0 ± 0.6 kcal/mol

reactant: C[C@@]1(F)CCC[C@@H]1C=O
product: CC1=CCCC1C=O.F
barrier: 53.6 ± 0.6 kcal/mol
reaction energy: 13.7 ± 0.6 kcal/mol

reactant: C[C@@]1(F)CCC[C@@H]1C=O
product: C=C1CCCC1C=O.F
barrier: 54.9 ± 0.6 kcal/mol
reaction energy: 17.1 ± 0.6 kcal/mol

reactant: C[C@@]1(F)CCC[C@@H]1C=O
product: CC1(F)CCC/C1=C/O
barrier: 69.8 ± 0.6 kcal/mol
reaction energy: 6.1 ± 0.6 kcal/mol

reactant: C[C@@]1(F)CCC[C@@H]1C=O
product: C=CCC(C)(F)/C=C\O
barrier: 70.5 ± 0.6 kcal/mol
reaction energy: 23.6 ± 0.6 kcal/mol

reactant: C[C@@]1(F)CCC[C@@H]1C=O
product: CC(F)CCCC=C=O
barrier: 79.7 ± 0.6 kcal/mol
reaction energy: 18.1 ± 0.6 kcal/mol

reactant: C[C@@]1(F)CCC[C@@H]1C=O
product: O[C@H]1C[C@@]2(F)CCC[C@H]12
barrier: 104.6 ± 0.7 kcal/mol
reaction energy: 32.8 ± 0.6 kcal/mol

reactant: B/C=N/C(C)(C)C
product: BCN1CC1(C)C
barrier: 84.0 ± 2.1 kcal/mol
reaction energy: 16.5 ± 0.5 kcal/mol

reactant: C/C(=C/CO)NO
product: C=C/C(C)=N/O.O
barrier: 33.7 ± 0.5 kcal/mol
reaction energy: -4.5 ± 0.5 kcal/mol

reactant: C/C(=C/CO)NO
product: CC(=N)/C=C/O.O
barrier: 47.1 ± 2.1 kcal/mol
reaction energy: -32.6 ± 0.5 kcal/mol

reactant: C/C(=C/CO)NO
product: CC(=N)C(O)CO
barrier: 48.4 ± 0.5 kcal/mol
reaction energy: -42.8 ± 0.5 kcal/mol

reactant: C/C(=C/CO)NO
product: CC(/C=C/O)=N\O.[H][H]
barrier: 53.1 ± 0.5 kcal/mol
reaction energy: 15.3 ± 0.5 kcal/mol

reactant: C/C(=C/CO)NO
product: C/C(CCO)=N\O
barrier: 54.3 ± 0.5 kcal/mol
reaction energy: -14.4 ± 0.5 kcal/mol

reactant: C/C(=C/CO)NO
product: C=CC(=C)NO.O
barrier: 71.8 ± 0.5 kcal/mol
reaction energy: 10.8 ± 0.5 kcal/mol